Calculated reaction energies (gas phase, electronic energies; reactants and products apart; closed-shell steps only; machine-learned potential)

# CC(=O)O/C=C\C#[N+][B-](F)(F)F

| product | reaction energy (kJ/mol) |
|---|---|
| CC(=O)F.O=CC=C=NB(F)F | 171 ± 4 |
| CC1=[O+]C(=C=N[B-](F)(F)F)CO1 | 208 ± 4 |
| C=C(O)O/C=C\C#[N+][B-](F)(F)F | 112 ± 4 |
| C#CC#N.CC(=O)O.FB(F)F | 163 ± 4 |
| CC(=O)/[O+]=C/C#CN[B-](F)(F)F | 140 ± 4 |

# C[C@]1(N)OC[C@]1(N)S

| product | reaction energy (kJ/mol) |
|---|---|
| C[C@]1(N)OC[C@]1([NH3+])[S-] | 80 ± 2 |
| C/C(N)=C(/N)S.C=O | 61 ± 2 |
| CC1(N)OCC1=N.S | 90 ± 2 |

# N#C[C@H]1N[C@@H]1S.NC(=S)Cl

| product | reaction energy (kJ/mol) |
|---|---|
| N#C[C@H]1N[C@@H]1S[C@](N)(S)Cl | -23 ± 3 |
| N=C(Cl)SC(=N)[C@H]1N[C@@H]1S | 2 ± 3 |

# CC1COC(O)=NN1

| product | reaction energy (kJ/mol) |
|---|---|
| CC1COC(=O)NN1 | -42 ± 2 |
| CC1C[NH+]1/N=C(\[O-])O | 86 ± 2 |
| C=CC.N=NC(=O)O | 108 ± 2 |
| CC(CO)NN=C=O | 42 ± 2 |
| CC(=N)COC(=N)O | -51 ± 2 |
| CC1[CH-]OC(O)=N[NH2+]1 | 261 ± 2 |
| CC/C=[NH+]/N=C(\[O-])O | -18 ± 2 |

# NS(=O)(=O)Cc1ccncc1

| product | reaction energy (kJ/mol) |
|---|---|
| N=S(=O)(O)Cc1ccncc1 | 106 ± 3 |
| NS(=O)(O)=Cc1ccncc1 | 182 ± 3 |
| C=C1C=CN=CC1OS(N)=O | 196 ± 3 |
| N=S1(=O)CC2(C=CN=CC2)O1 | 253 ± 3 |
| Cc1ccncc1.N=S(=O)=O | 154 ± 3 |
| NS(=O)(=O)[C@@H]1[C@H]2C=CN=C[C@H]21 | 150 ± 3 |
| NS(=O)(=O)[C@H]1[C@H]2C=CN=C[C@H]21 | 178 ± 3 |
| O=S1(=O)C[C@H]2C=CN=C[C@@H]2N1 | 128 ± 3 |

# CC1CN1C(C)(C)S

| product | reaction energy (kJ/mol) |
|---|---|
| CC1C[NH+]1C(C)(C)[S-] | 78 ± 2 |
| C=CCNC(C)(C)S | -22 ± 2 |
| C[C@H]1CN1[C@H](C)CS | 15 ± 2 |
| C.CC(=S)N1CC1C | 40 ± 2 |

# C[C@H]1ON[C@H]1C#CCl

| product | reaction energy (kJ/mol) |
|---|---|
| CC=O.N=CC#CCl | -135 ± 2 |
| C=CONC=C=CCl | -25 ± 2 |

# CC1SPN1C

| product | reaction energy (kJ/mol) |
|---|---|
| C/C=[N+](/C)P[S-] | 26 ± 2 |
| C=C[NH+](C)P[S-] | 56 ± 2 |

# C=C(C#N)CP

| product | reaction energy (kJ/mol) |
|---|---|
| CC1(C#N)CP1 | -17 ± 2 |
| C=C1[C]NPC1 | 112 ± 2 |
| C=C=C=N.C=P | 279 ± 2 |
| C=C1CPC1=N | 57 ± 2 |
| C/C(C#N)=C\P | -4 ± 2 |

# ClCC1=CS1

| product | reaction energy (kJ/mol) |
|---|---|
| S=C=CCCl | -120 ± 2 |
| SC=C=CCl | -61 ± 2 |
| C=C1SC1Cl | -92 ± 2 |

# N=CC1=C(N)C1

| product | reaction energy (kJ/mol) |
|---|---|
| N=C1C/C1=C/N | -5 ± 2 |
| C=C([C]N)C=N | 17 ± 2 |
| CC(N)=C=C=N | -65 ± 2 |
| N/C=C1C=C\1N | 50 ± 2 |
| C=C(C=N)C=N | -125 ± 2 |
| CC(=C=N)C=N | -105 ± 2 |
| N=C[C@]12C[C@H]1N2 | 44 ± 2 |
| N/C=C1C=C/1N | 55 ± 2 |

# C[C@H](Cl)C1=C(Br)CC[C@H]1C

| product | reaction energy (kJ/mol) |
|---|---|
| C/C=C1\C(Br)=CCC1C.Cl | 81 ± 3 |
| C.CC(Cl)C1=CCC=C1Br | 78 ± 3 |
| C=C(Br)C(=C(C)C)C(C)Cl | 74 ± 3 |
| CC1CCC(Br)=C1CCCl | 3 ± 3 |